Ring closure (ring of 5), calculated (gas phase, no zero-point energy; closed-shell steps only)

reaction energy, barrier in kcal/mol
C#C/C=C(/N=O)N(C)C → C[N+]1(C)C=C=C/C1=N/[O-]: 31 ± 1, 35 ± 1
C=C=Cc1cccs1 → C=C1C=C2C=CC1S2: 68 ± 1, 92 ± 1
C=CCC(=O)/C=C(/C)[O-] → CC(=O)C1C[CH-]CC1=O: 38 ± 1, 46 ± 1
NOC(Cl)C(F)=C=O → [O-]C1=C(F)C(Cl)O[NH2+]1: 0 ± 1, 1 ± 1
C=CN/N=C/O → OC1CC=[NH+][N-]1: 5 ± 1, 67 ± 2
FCC=C=Cc1cccs1 → FC/C=C1\C=C2C=CC1S2: 67 ± 1, 91 ± 1